Addition: 10 computed examples (electronic energies, gas phase; relative to separate molecules; machine-learned potential, ±0.8 kcal/mol)

(barrier, reaction energy; kcal/mol)
CC1=NCO[C]1.OC/C(O)=C\Cl → CC1=NCO[C@@H]1[C@@H](O)/C(O)=C\Cl: 11.2, -63.2
C/C(=C\N)N=O.CCC(O)=C=S → CC/C(O)=C(/[S-])C(C)(C=[NH2+])N=O: 14.2, -6.9
C#[N+][O-].CS(=O)(=O)CC(=O)OP(=O)(O)O → CS(=O)(=O)CC(=O)OP(=O)(O)O/C=N\O: 19.8, -16.9
CC1=C(C)ON1.N=C(N)C(=O)F → C=C1NOC1(C)C(N)(N)C(=O)F: 33.3, -11.6
CC(=O)CCC(=O)OP(=O)(O)O.[N-]=[N+]=N → CC(=O)CCC(=O)OP(O)(O)(O)N=[N+]=[N-]: 34.8, 15.5
C/C=C\NCBr.C=C1[C@@H]2C[C@]12S → C=C[C@@H](NCBr)[C@@]1(C)[C@@H]2C[C@@]21S: 40.6, -29.2
C=P.O=C(CCO)OP(=O)(O)O → C=PO[PH](O)(O)OC(=O)CCO: 40.6, 8.2
CC#CCC(=O)OP(=O)(O)O.CS → CC#CCC(O)(OP(=O)(O)O)SC: 41.6, -6.0
C#N.CC(=O)OP(=O)(O)O → C=C(OC=N)OP(=O)(O)O: 47.5, 13.9
C=P.CC(=O)OP(=O)(O)O → C=PP(O)(O)(O)OC(C)=O: 48.9, 30.1